Loss of propene: 9 computed examples (electronic energies, gas phase; products apart; closed-shell steps only; from a machine-learned potential)

barrier, reaction energy in kJ/mol
C=CCN1CNN=C1CCl>>C=CC.ClCc1nc[nH]n1  172 ± 3  -75 ± 3
C=CC(OC(C)C)=C(C)C>>C=CC.C=CC(=O)C(C)C  196 ± 2  37 ± 2
CCCN/C=C\N>>C=CC.N=CCN  233 ± 2  77 ± 2
CCC(C=O)([SiH2]P)C(C)C>>C=CC.CC/C(=C\O)[SiH2]P  237 ± 3  111 ± 3
CC/C(N=O)=N/CC(C)C>>C=CC.C=NC(CC)N=O  239 ± 9  126 ± 9
C=C=C(O)C(C)(C)CC=C>>C=C=C(O)C(=C)C.C=CC  255 ± 2  88 ± 2
CC1=NC(F)(C(C)C)C1>>C=CC.CC1CC(F)=N1  276 ± 3  122 ± 3
CCCONCC=S>>C=CC.ONCC=S  281 ± 2  69 ± 2
CCCOCC(C)COCO>>C=CC.CC(CO)COCO  321 ± 2  65 ± 2